Loss of methylamine, calculated barrier and reaction energy (gas phase, no zero-point energy; products apart; closed-shell steps only; from a machine-learned potential, ±0.6 kcal/mol)

(barrier, reaction energy; kcal/mol)
CNC1(C)CCCO1 | C=C1CCCO1.CN | 74.3 | +22.0
CN[C@@H](N)[C@@](O)(Br)OC | CN.COC(O)(Br)C=N | 55.3 | +20.8
CN[C@@H](N)[C@@H](C)N[C@@H](O)SC | CN.CS[C@H](O)N[C@H](C)C=N | 60.5 | +20.7
CNC=C=C(O)NC | CN.CNC=C=C=O | 38.1 | +2.4
NCC(=O)/C=C\O | CN.O=C=CC=O | 68.1 | +28.3
CNC1(C)CCCO1 | CC1=CCCO1.CN | 68.5 | +20.4